Retro-[4+2] cycloaddition, calculated (gas phase, electronic energies; products apart; closed-shell steps only; machine-learned potential, ±0.6 kcal/mol)

reaction energy, barrier in kcal/mol
- C#C[C@]12CO[C@H](C=C1F)N2 → C#Cc1[nH]ccc1F.C=O: -9, 16
- CC1BOC=C=C1 → B=O.C#C/C=C/C: -10, 19
- CC1=C(C)SNC(C)O1 → CC(=O)C(C)=S.CC=N: 15, 28
- C=C1CC2=C=CCOC12 → C#CC1=CC(=C)C1.C=O: 4, 34
- CC1=C=C(CN)CCO1 → C=C(C#CC)CN.C=O: 9, 38
- CC1C=C=C(Cl)CN1 → C/C=C/C#CCl.C=N: 18, 40
- CC1C=C=C(Cl)CN1 → C#CC(=C)Cl.CC=N: 11, 41
- CC1=CCCNS1 → C=CC(C)=S.C=N: 30, 47
- CSC1=C=COC(=O)C1 → C=C=O.CSC#CC=O: 21, 51
- CCC1=NOCPC1 → C=C(CC)N=O.C=P: 47, 55
- CC#CC1=COCCC1F → C=C.CC#C/C(C=O)=C/F: 36, 60
- CC1=NC(=O)C=NC1 → C=NC=C=O.CC#N: 36, 61